[4+2] cycloaddition, calculated barrier and reaction energy (electronic energies, gas phase; relative to separate molecules; from a machine-learned potential, ±3 kJ/mol)

barrier, reaction energy in kJ/mol
FC=C=CBr.O=CC=C1CC1>>F/C=C1/C(Br)OC=CC12CC2  75  -242
C=C(CC)NC.N=NC1=CC1>>CC[C@]1(NC)CNN=C2C[C@@H]21  91  -176
C#CN=C.C=CSB(C)C>>CB(C)SC1C=C=NCC1  94  -113
N#C[C@H]1O[C@@H]1O.O=C=C=C=CS>>O=C1C#C[C@@H](S)C([C@H]2O[C@@H]2O)=N1  100  -11
FC=C=CBr.O=CC=C1CC1>>F/C=C1\OC=CC2(CC2)C1Br  105  -237
N#C[C@H]1O[C@@H]1O.O=C=C=C=CS>>O=C1C#C[C@@H](S)N=C1[C@H]1O[C@@H]1O  120  -4
CC/C=C\Br.O=C1C/C1=C\F>>CC[C@H]1[C@@H](Br)OC2=C(C2)[C@@H]1F  128  -48
N#C/C=C/ON.S=CC1C=CC1>>NO[C@H]1C=C=N[C@@H]2C[C@@H](C=S)[C@@H]21  147  47
N#C/C=C/ON.S=CC1C=CC1>>NO[C@H]1C=C=N[C@@H]2[C@H]1C[C@@H]2C=S  159  48
ClCOc1cnn[nH]1.O=C1SNC1=S>>S=C1NS[C@]12O[C@]1(OCCl)C=NN2N1  161  135